Loss of hydrogen, calculated (gas phase, electronic energies; products apart; closed-shell steps only; ±0.5 kcal/mol)

barrier, reaction energy in kcal/mol
[NH2+]=C1CC(F)=C1[O-] → N=C1C=C(F)C1=O.[H][H]: 65, +18
N=C(F)[SiH](O)O → N=C(F)[Si](=O)O.[H][H]: 65, +49
NN/C=C\NCBr → N/N=C/C=N/CBr.[H][H]: 67, +24
NCC#CCS → NC=C=C=CS.[H][H]: 78, +35
N/C(F)=C/S → N=C(F)C=S.[H][H]: 83, +28
CS/N=C(\C)CO → CS/N=C(\C)C=O.[H][H]: 97, +24